Computed reactions and their energies (gas phase, no zero-point energy; products in contact; from a machine-learned potential, ±0.017 eV)

C=C(CC[O-])C(C)C
- [CH-]=C(CCO)C(C)C: ΔE = +0.78 eV  ([1,5] hydrogen shift)
- CC(C)[C-]1CCOC1: ΔE = +0.90 eV  (ring closure (ring of 5))
- C=C([CH-]CO)C(C)C: ΔE = +0.24 eV  ([1,3] hydrogen shift)
- C=C.C=C([O-])C(C)C: ΔE = -0.10 eV  (loss of ethylene)
- C=C(C[CH-]O)C(C)C: ΔE = +1.55 eV  ([1,2] hydrogen shift)

---

C#CCC(=C)CC[O-]
- [CH-]=C=CC(=C)CCO: ΔE = -0.37 eV  ([1,5] hydrogen shift)
- [CH-]=C1CC(=C)CCO1: ΔE = +0.13 eV  (ring closure (ring of 6))
- C=C1C[C-]=COCC1: ΔE = +0.21 eV  (ring closure (ring of 7))
- C#CCC(=[CH-])CCO: ΔE = +0.82 eV  ([1,5] hydrogen shift)
- C#CC[C-]1CCOC1: ΔE = +1.00 eV  (ring closure (ring of 5))

---

C=CCC([O-])c1ccc(C)cc1
- C=[C-]CC(O)c1ccc(C)cc1: ΔE = +0.99 eV  ([1,4] hydrogen shift)
- Cc1ccc(C2C[CH-]CO2)cc1: ΔE = +1.05 eV  (ring closure (ring of 5))
- C=C[O-].C=Cc1ccc(C)cc1: ΔE = 0.00 eV
- C=CC[C-](O)c1ccc(C)cc1: ΔE = +0.74 eV  ([1,2] hydrogen shift)
- C=CCC1/[C-]=C/C=C(C)\C=C/O1: ΔE = +3.94 eV  ([1,3] shift of a group)

---

C=CCC([O-])S(C)=O
- C=CCC(O)S(=C)[O-]: ΔE = +0.59 eV  ([1,4] hydrogen shift)
- C=CCC(OC)S[O-]: ΔE = +0.33 eV  ([1,3] shift of a group)
- C=CC/C(O)=S(/C)[O-]: ΔE = +1.29 eV  ([1,2] hydrogen shift)